Calculated barriers (gas phase, electronic energies; relative to separate molecules; from a machine-learned potential)

reactant: C/C=C(CC)/N=C(\C)Br
product: C=C(Br)N=C(CC)CC
barrier: 175 ± 3 kJ/mol

* * *

reactant: COC(C)(S)/C(Cl)=C/O
product: CC(=S)/C(Cl)=C/O.CO
barrier: 147 ± 3 kJ/mol

reactant: COC(C)(S)/C(Cl)=C/O
product: C/C(S)=C(/Cl)CO.C=O
barrier: 215 ± 3 kJ/mol

reactant: COC(C)(S)/C(Cl)=C/O
product: CO/C(C)=C(/Cl)C=O.S
barrier: 240 ± 3 kJ/mol

reactant: COC(C)(S)/C(Cl)=C/O
product: CO[C@@]1(C)S[C@H](O)[C@H]1Cl
barrier: 248 ± 3 kJ/mol

reactant: COC(C)(S)/C(Cl)=C/O
product: COC(C)=S.O/C=C\Cl
barrier: 261 ± 9 kJ/mol

reactant: COC(C)(S)/C(Cl)=C/O
product: C/C(S)=C(/Cl)C=O.CO
barrier: 298 ± 3 kJ/mol

* * *

reactant: OCC[SiH2]Cl.c1ccoc1
product: OCC[Si@@H](Cl)[C@H]1C=CCO1
barrier: 154 ± 3 kJ/mol

reactant: OCC[SiH2]Cl.c1ccoc1
product: Cl[SiH2]CCOC1C=CCO1
barrier: 236 ± 3 kJ/mol

reactant: OCC[SiH2]Cl.c1ccoc1
product: OC[C@@H]([SiH2]Cl)[C@H]1C=CCO1
barrier: 268 ± 3 kJ/mol

* * *

reactant: C=NC#CNN.O=N/C(Cl)=C/O
product: NN[C]C1=NC[C@@H](O)[C@]1(Cl)N=O
barrier: 61 ± 4 kJ/mol

reactant: C=NC#CNN.O=N/C(Cl)=C/O
product: C=NC1=C(NN)ON=C(Cl)C1O
barrier: 63 ± 4 kJ/mol

* * *

reactant: C=CC(=C)OC.Cl[SiH2]Oc1ccccc1
product: C/C=C(\C[SiH](Cl)Oc1ccccc1)OC
barrier: 135 ± 4 kJ/mol

reactant: C=CC(=C)OC.Cl[SiH2]Oc1ccccc1
product: C=C[C@@]1(OC)C[C@@H]2C=C[C@H]1C(O[SiH2]Cl)=C2
barrier: 173 ± 5 kJ/mol

reactant: C=CC(=C)OC.Cl[SiH2]Oc1ccccc1
product: C/C=C(/C[SiH](Cl)Oc1ccccc1)OC
barrier: 204 ± 4 kJ/mol

* * *

reactant: BO.N#C[SiH2]Cl
product: N#C[SiH3].OBCl
barrier: 122 ± 2 kJ/mol

reactant: BO.N#C[SiH2]Cl
product: BO[SiH](Cl)C#N.[H][H]
barrier: 163 ± 2 kJ/mol